Computed reactions and their energies (electronic energies, gas phase; relative to separate molecules; products apart, ions in contact; machine-learned potential)

{"reactant": "CC1=C(CC=O)N(C)NC1", "reactions_kj_mol": [{"product": "CC1C[N-][N+](C)=C1CC=O", "reaction_energy": 46, "error": 3, "type": "hydrogen shift"}, {"product": "C=N/C(CC=O)=C(/C)CN", "reaction_energy": -23, "error": 3}, {"product": "CC1=C(/C=C/O)N(C)NC1", "reaction_energy": 19, "error": 3, "type": "[1,3] hydrogen shift"}]}

---

{"reactant": "CCCOC#CS", "reactions_kj_mol": [{"product": "C=CC.O=C=CS", "reaction_energy": -59, "error": 2, "type": "loss of propene"}, {"product": "CCCOC1=CS1", "reaction_energy": 36, "error": 2}, {"product": "C=CC.OC#CS", "reaction_energy": 71, "error": 2, "type": "loss of propene"}, {"product": "SC1[C]OCCC1", "reaction_energy": 25, "error": 2}]}

---

{"reactant": "C=C(S)OC(C)=N", "reactions_kj_mol": [{"product": "CC#N.CC(=O)S", "reaction_energy": -57, "error": 2}, {"product": "C=C=S.CC(N)=O", "reaction_energy": 7, "error": 2}, {"product": "C=C=S.CC(=N)O", "reaction_energy": 52, "error": 2}, {"product": "C=C=N.CC(=O)S", "reaction_energy": 60, "error": 2}, {"product": "CC(=N)CC(=O)S", "reaction_energy": -72, "error": 2, "type": "[1,3] shift of a group"}]}

---

{"reactant": "CCOC(F)(COC)NS", "reactions_kj_mol": [{"product": "CCO/C(COC)=N\\S.F", "reaction_energy": 43, "error": 3, "type": "loss of hydrogen fluoride"}, {"product": "CCO.COC/C(F)=N\\S", "reaction_energy": 78, "error": 3, "type": "loss of ethanol"}, {"product": "CCO.COC/C(F)=N/S", "reaction_energy": 69, "error": 3, "type": "loss of ethanol"}, {"product": "CCNS.COCC(=O)F", "reaction_energy": 10, "error": 3}, {"product": "CCO.CO/C=C(/F)NS", "reaction_energy": 122, "error": 3, "type": "loss of ethanol"}, {"product": "CCOC(N)(F)/C=[O+]/C.[SH-]", "reaction_energy": 234, "error": 9}, {"product": "CCO/C(F)=N/S.COC", "reaction_energy": 67, "error": 3}]}

---

{"reactant": "O=C(Cl)C1=CCN1Cl", "reactions_kj_mol": [{"product": "C=C/C(=N/Cl)C(=O)Cl", "reaction_energy": -70, "error": 2, "type": "ring opening"}, {"product": "O=C(Cl)C1=NCC1Cl", "reaction_energy": -116, "error": 2, "type": "[1,3] shift of a group"}, {"product": "Cl.O=C(Cl)C1=NC=C1", "reaction_energy": 93, "error": 2, "type": "loss of hydrogen chloride"}, {"product": "O=C1C(Cl)=CCN1Cl", "reaction_energy": -130, "error": 2}, {"product": "O/C(Cl)=C1/C=CN1Cl", "reaction_energy": 77, "error": 2, "type": "[1,5] hydrogen shift"}]}

---

{"reactant": "CC(NN)OF.O=C[SiH]1NN1", "reactions_kj_mol": [{"product": "C[C@H](NN)O[Si@H](F)C=O.N=N", "reaction_energy": -603, "error": 3}]}